Computed reactions, easiest found (gas phase, electronic energies; products apart; machine-learned potential, ±0.6 kcal/mol)

Start: C=CSC(=S)SCO
1. C=CSC(=S)S.C=O; ΔE 22 kcal/mol   Ea = 26 kcal/mol  (loss of formaldehyde)
2. OCS[C-]1SCC=[S+]1; ΔE 25 kcal/mol   Ea = 33 kcal/mol  (ring closure (ring of 5))
3. C=CSC1(S)OCS1; ΔE 22 kcal/mol   Ea = 58 kcal/mol
4. C=CSC(O)=S.C=S; ΔE 23 kcal/mol   Ea = 66 kcal/mol